Computed activation energies (gas phase, electronic energies; relative to separate molecules; closed-shell steps only; machine-learned potential)

{"reactant": "B[C@H]1NC[C@H]1C.SC#CC#CBr", "reactions_kcal_mol": [{"product": "CC1C[NH+]2[BH-](C(Br)=C=C=CS)C12", "barrier": 27.4, "error": 0.8}, {"product": "C[C@@H]1CN[C@@H]1BC(S)=C=C=CBr", "barrier": 29.6, "error": 0.8, "type": "addition"}, {"product": "B[C@H]1N[C@H](C(S)=C=C=CBr)[C@H]1C", "barrier": 47.6, "error": 2.2, "type": "addition"}]}

{"reactant": "COC(C#N)C#N", "reactions_kcal_mol": [{"product": "C=O.N#CC=C=N", "barrier": 61.1, "error": 0.5, "type": "loss of formaldehyde"}, {"product": "N#CC1[C]NCO1", "barrier": 78.0, "error": 0.5}, {"product": "C.N#CC(=O)C#N", "barrier": 95.3, "error": 2.1, "type": "loss of methane"}]}

{"reactant": "FC(F)C#CC1(C(S)Br)CC1", "reactions_kcal_mol": [{"product": "Br.FC(F)C#CC1(C=S)CC1", "barrier": 31.6, "error": 0.8, "type": "loss of hydrogen bromide"}, {"product": "CC[C@]1(C#CC(F)F)S[C@@H]1Br", "barrier": 58.0, "error": 0.8}, {"product": "CC[C@]1(C#CC(F)F)S[C@H]1Br", "barrier": 61.7, "error": 0.8}, {"product": "FC(F)/C=C1\\SC(Br)C12CC2", "barrier": 62.5, "error": 0.8}, {"product": "CCC(=C=C=C(F)F)C(S)Br", "barrier": 75.6, "error": 0.8}, {"product": "FC(F)/C=C1/[C@H]2C[C@@]12[C@@H](S)Br", "barrier": 90.8, "error": 2.1}]}

{"reactant": "C=C=C(F)OC.N#CCOC=O", "reactions_kcal_mol": [{"product": "C#CC(F)(OC)C(=N)COC=O", "barrier": 32.2, "error": 0.8, "type": "addition"}, {"product": "CO/C(F)=C/CN=C=COC=O", "barrier": 36.7, "error": 0.9, "type": "addition"}, {"product": "C#CC(F)(OC)OCOCC#N", "barrier": 46.0, "error": 0.8, "type": "addition"}]}

{"reactant": "C=CNC(=C)Br.OC1=CSOO1", "reactions_kcal_mol": [{"product": "C=CN[C@](C)(Br)[C@@H]1SOOC1=O", "barrier": 10.1, "error": 0.9, "type": "addition"}]}

{"reactant": "CNC(=O)C(N)Br", "reactions_kcal_mol": [{"product": "CNC(=O)C=[NH2+].[Br-]", "barrier": 22.6, "error": 0.5, "type": "dissociation"}, {"product": "CN/C(O)=C(\\N)Br", "barrier": 67.2, "error": 0.5, "type": "[1,3] hydrogen shift"}, {"product": "COC(=N)C(N)Br", "barrier": 75.1, "error": 0.5, "type": "[1,3] shift of a group"}]}